Computed reactant, transition state and product (gas phase, no zero-point energy; ±0.5 kcal/mol)

CC1(C)COC1=S → C=C(C)C.O=C=S (retro-[2+2] cycloaddition)

15
reactant, positions in Å
C -0.34 1.48 0.29
C -0.01 0.03 -0.00
C -1.24 -0.85 -0.02
C 1.22 -0.54 0.73
O 1.93 -0.65 -0.55
C 0.87 -0.15 -1.23
S 0.73 0.12 -2.81
H -0.83 1.56 1.26
H 0.56 2.10 0.30
H -1.01 1.87 -0.47
H -0.98 -1.89 -0.23
H -1.75 -0.81 0.95
H -1.93 -0.51 -0.79
H 1.10 -1.53 1.18
H 1.74 0.14 1.40

15
transition state, 42 kcal/mol above the reactant
C 0.20 -1.04 -1.06
C -0.02 -0.10 0.11
C 1.25 0.24 0.86
C -1.17 -0.35 0.90
O -1.85 1.54 0.01
C -0.73 1.35 -0.47
S 0.20 2.18 -1.52
H 0.91 -0.58 -1.76
H 0.61 -1.99 -0.72
H -0.72 -1.23 -1.60
H 1.96 0.70 0.18
H 1.70 -0.67 1.28
H 1.05 0.94 1.68
H -2.01 -0.90 0.51
H -1.25 0.02 1.91

15
product, -19 kcal/mol relative to the reactant
C 0.33 -1.34 -0.93
C 0.13 -0.58 0.34
C 1.38 -0.07 0.99
C -1.08 -0.37 0.86
O -2.38 2.41 -0.27
C -1.39 2.47 -0.85
S -0.04 2.57 -1.64
H 0.86 -0.73 -1.67
H 0.95 -2.22 -0.76
H -0.61 -1.66 -1.37
H 1.93 0.58 0.31
H 2.05 -0.89 1.25
H 1.16 0.50 1.90
H -1.97 -0.74 0.37
H -1.21 0.19 1.78

Bond lengths, start to saddle to product (Å; atoms in order): C2-C6 1.52, 1.72, 3.61; C4-O5 1.47, 2.20, 3.27


CCCC(C)PC → C/C=P/C.CCC

22
reactant, positions in Å
C 1.37 1.89 -1.76
C 1.15 1.26 -0.39
C 0.20 0.07 -0.46
C -0.06 -0.61 0.89
C 1.17 -1.36 1.39
P -1.50 -1.78 0.90
C -2.90 -0.66 0.47
H 2.00 2.78 -1.69
H 0.43 2.18 -2.22
H 1.87 1.19 -2.43
H 0.72 2.00 0.29
H 2.11 0.96 0.03
H -0.73 0.40 -0.91
H 0.62 -0.68 -1.14
H -0.32 0.16 1.62
H 1.43 -2.17 0.70
H 1.00 -1.79 2.37
H 2.04 -0.70 1.46
H -1.29 -2.32 -0.40
H -3.79 -1.26 0.31
H -3.09 -0.01 1.33
H -2.73 -0.04 -0.41

22
transition state, 86 kcal/mol above the reactant
C 0.95 1.29 -2.92
C 1.04 1.75 -1.46
C 0.51 0.73 -0.52
C -0.18 -1.12 1.92
C 1.13 -1.82 2.12
P -1.33 -1.63 0.70
C -2.71 -0.46 0.95
H 1.39 2.02 -3.59
H -0.09 1.14 -3.21
H 1.47 0.34 -3.06
H 0.51 2.69 -1.35
H 2.10 1.95 -1.23
H -0.31 0.96 0.15
H 1.09 -0.15 -0.30
H -0.51 -0.43 2.69
H 1.41 -2.39 1.24
H 1.08 -2.52 2.96
H 1.92 -1.10 2.34
H -0.74 -1.01 -0.48
H -3.40 -0.53 0.11
H -3.26 -0.74 1.85
H -2.37 0.57 1.04

22
product, 19 kcal/mol relative to the reactant
C 1.16 1.60 -2.77
C 0.92 2.18 -1.38
C 0.29 1.17 -0.44
C -0.26 -1.72 1.77
C 0.99 -2.51 2.00
P -1.54 -2.28 0.87
C -2.74 -0.88 0.96
H 1.64 2.32 -3.43
H 0.22 1.29 -3.23
H 1.81 0.72 -2.71
H 0.28 3.06 -1.46
H 1.87 2.53 -0.96
H 0.08 1.61 0.54
H 0.94 0.31 -0.29
H -0.29 -0.73 2.22
H 0.95 -3.48 1.51
H 1.15 -2.68 3.07
H 1.86 -1.98 1.62
H -0.65 0.79 -0.84
H -3.01 -0.56 -0.05
H -3.65 -1.20 1.45
H -2.32 -0.02 1.50

Changing bonds at start, saddle and product (Å; atoms numbered as listed): C3-C4 1.53, 3.14, 3.68; P6-H19 1.42, 1.45, 3.63; C3-H19 2.81, 2.14, 1.09